Calculated reaction energies (electronic energies, gas phase; products apart; ±0.03 eV)

# C=CC(S/C=C/C(N)=O)c1ccncc1
1. NC(=O)C(C=S)C/C=C\c1ccncc1; ΔE = -0.11 eV
2. C=C/C=C1\C=CN=C[C@@H]1[C@H](C=S)C(N)=O; ΔE = +1.12 eV

# C=CCS/C=C/N(C)C
1. C=CCC(C=S)N(C)C; ΔE = +0.25 eV
2. C=C=C.CN(C)CC=S; ΔE = +1.73 eV

# C=CC(S/C=C\N(C)C)C1CC1
1. CN(C)C(C=S)C/C=C/C1CC1; ΔE = +0.14 eV

# C=CC([SiH3])S/C=C/c1cccs1
1. [SiH3]/C=C/CC(C=S)c1cccs1; ΔE = +0.04 eV
2. C=CC=[SiH2].S=CCc1cccs1; ΔE = +1.78 eV
3. C=CC([SiH3])SC=C=C1C=CCS1; ΔE = +1.38 eV

# C=CC(S/C=C/S)[Si](C)(C)C
1. C[Si](C)(C)/C=C\CC(S)C=S; ΔE = -0.03 eV
2. C=C=C[Si](C)(C)C.S=CCS; ΔE = +1.32 eV
3. C=CC(SCC=S)[Si](C)(C)C; ΔE = -0.03 eV
4. C[Si]1(C)CCCC1S/C=C/S; ΔE = -0.53 eV

# C=CC(C=C)S/C=C/c1ccc(C)cc1
1. C=C/C=C/C.Cc1ccc(C=C=S)cc1; ΔE = +0.71 eV

# C=CC(S/C=C\C(F)(F)F)c1ccco1
1. FC(F)(F)C(C=S)C/C=C/c1ccco1; ΔE = -0.36 eV
2. C/C=C/c1ccco1.FC(F)(F)C=C=S; ΔE = +0.77 eV

# C=CCS/C=C/C(N)=O
1. C=CCC(C=S)C(N)=O; ΔE = +0.05 eV
2. C=CC.NC(=O)C=C=S; ΔE = +0.98 eV
3. C=CCS/C=C/C(=N)O; ΔE = +0.48 eV
4. NC(=O)C1CC=CSC1; ΔE = -0.90 eV
5. C=C=C.NC(=O)CC=S; ΔE = +1.60 eV
6. C=CCSC=C=C(N)O; ΔE = +1.84 eV

# C#CCC(C=C)S/C=C/c1ccc(N)cc1
1. C#C/C=C/C=C.Nc1ccc(CC=S)cc1; ΔE = +0.81 eV

# C=CC(OC(C)=O)S/C=C\N
1. CC(=O)O/C=C\CC(N)C=S; ΔE = +0.11 eV

# C=CC(Cl)S/C=C/[Si](C)(C)C
1. C[Si](C)(C)C(C=S)C/C=C\Cl; ΔE = -0.24 eV
2. C[Si](C)(C)C1CC=C(Cl)SC1; ΔE = -0.91 eV

# C#CCC(C=C)S/C=C\OC(C)=O
1. C=C=CC/C=C/S/C=C\OC(C)=O; ΔE = -0.06 eV
2. C=C[C@@H]1C=C=C[C@@H](OC(C)=O)CS1; ΔE = -0.47 eV